Calculated reactions, lowest barriers found (electronic energies, gas phase; products apart; closed-shell steps only; from a machine-learned potential)

{"reactant": "B/C=C(/C)CC(C)NC", "reactions_kcal_mol": [{"product": "B/C=C(/C)CC=C.CN", "reaction_energy": 20.1, "barrier": 69.4, "error": 0.7, "type": "loss of methylamine"}, {"product": "B/C=C(/C)C/C=N\\C.C", "reaction_energy": 15.9, "barrier": 84.7, "error": 2.1, "type": "loss of methane"}, {"product": "B/C=C(C)\\C=C\\NC.C", "reaction_energy": 8.7, "barrier": 96.5, "error": 0.6, "type": "loss of methane"}]}